Calculated reaction path (electronic energies, gas phase; machine-learned potential, ±0.6 kcal/mol)

C=NCC(=S)C#CN → C=[NH+]CC([S-])=C=C=N ([1,6] hydrogen shift)

14
reactant, positions in Å
C 2.51 0.25 0.75
N 1.31 -0.16 0.76
C 0.32 0.78 1.26
C -0.75 1.08 0.22
S -1.45 2.56 0.15
C -1.12 0.03 -0.62
C -1.42 -0.88 -1.37
N -1.72 -1.85 -2.23
H 2.80 1.25 1.08
H 3.29 -0.42 0.39
H -0.19 0.31 2.11
H 0.75 1.73 1.59
H -2.59 -1.80 -2.71
H -1.40 -2.78 -2.00

14
transition state, 32.5 kcal/mol above the reactant
C 1.94 -0.41 0.12
N 0.67 -0.41 0.22
C -0.01 0.67 0.97
C -0.97 1.50 0.09
S -1.43 2.97 0.65
C -1.32 0.78 -1.05
C -1.36 -0.42 -1.39
N -0.88 -1.62 -1.37
H 2.54 0.36 0.59
H 2.41 -1.19 -0.46
H -0.63 0.19 1.73
H 0.72 1.31 1.46
H -1.38 -2.39 -1.76
H 0.03 -1.25 -0.43

14
product, 25.1 kcal/mol relative to the reactant
C 2.12 -0.57 0.61
N 0.90 -0.26 0.46
C 0.18 0.88 1.04
C -1.01 1.22 0.13
S -1.73 2.69 0.44
C -1.32 0.25 -0.77
C -1.42 -0.74 -1.55
N -1.43 -1.77 -2.28
H 2.74 0.02 1.27
H 2.52 -1.41 0.07
H -0.19 0.58 2.02
H 0.85 1.73 1.14
H -2.17 -1.77 -2.97
H 0.28 -0.76 -0.22

Changing bonds at start, saddle and product (Å; atoms numbered as listed): N8–H14 1.00, 1.36, 2.86; N2–H14 4.68, 1.24, 1.04